Easiest reactions found, calculated (gas phase, electronic energies; relative to separate molecules; ±0.8 kcal/mol)

# C=C(F)CC=O.CC1C=C1CS
- C[C@@H]1/C(=C/S)[C@@H]1[C@@](C)(F)CC=O: barrier 35 kcal/mol   ΔE = -42 kcal/mol